Lowest calculated barriers found (gas phase, electronic energies; reactants and products apart; closed-shell steps only)

C[C@@H]1OCCO[C@H]1C
- C=CC(C)OCCO: Ea = 305 ± 1 kJ/mol; ΔE = 76 ± 1 kJ/mol
- C/C=C(\C)OCCO: Ea = 370 ± 1 kJ/mol; ΔE = 45 ± 1 kJ/mol
- C=CO[C@@H](C)[C@H](C)O: Ea = 375 ± 1 kJ/mol; ΔE = 44 ± 1 kJ/mol
- CCC(C)OCC=O: Ea = 392 ± 8 kJ/mol; ΔE = 30 ± 1 kJ/mol
- CC(C)C1OCCO1: Ea = 412 ± 2 kJ/mol; ΔE = 1 ± 1 kJ/mol

* * *

CCCO[C@@H](CC)[C@H](C)N
- C=CC.CC[C@H](O)[C@H](C)N: Ea = 306 ± 3 kJ/mol; ΔE = 53 ± 3 kJ/mol
- C.CCCOC(C=N)CC: Ea = 364 ± 9 kJ/mol; ΔE = 69 ± 3 kJ/mol

* * *

CNS.FC1=CP1
- CNS[C@@H]1P[C@H]1F: Ea = 123 ± 2 kJ/mol; ΔE = -190 ± 2 kJ/mol
- CNSC1(F)CP1: Ea = 125 ± 2 kJ/mol; ΔE = -196 ± 2 kJ/mol

* * *

C=CC(C)(C=C)CN
- C=C/C(C)=C/C.C=N: Ea = 200 ± 2 kJ/mol; ΔE = 65 ± 2 kJ/mol
- C[C@@]1(CN)[C@@H]2CC[C@@H]21: Ea = 272 ± 9 kJ/mol; ΔE = 43 ± 2 kJ/mol
- C[C@]1(CN)[C@@H]2CC[C@@H]21: Ea = 294 ± 9 kJ/mol; ΔE = 43 ± 2 kJ/mol
- C#C.C/C=C(/C)CN: Ea = 299 ± 2 kJ/mol; ΔE = 153 ± 2 kJ/mol
- C=C[C@@]1(CN)C[C@H]1C: Ea = 357 ± 9 kJ/mol; ΔE = 14 ± 2 kJ/mol
- C=CC(C)C=C.C=N: Ea = 399 ± 2 kJ/mol; ΔE = 96 ± 2 kJ/mol
- C[C@@H]1C=C[C@]1(C)CN: Ea = 428 ± 2 kJ/mol; ΔE = 21 ± 2 kJ/mol